Substituent effects on [R]C1=CCC1 with imidazole (addition), computed (gas phase, electronic energies; relative to separate molecules; lowest routes found; ±4 kJ/mol)

R = carboxymethyl: O=C(O)CC1=CCC1.c1c[nH]cn1 → O=C(O)CC1=CC[C@@H]1[C@H]1CN=CN1

barrier, reaction energy (kJ/mol)
- 2-furyl  169  -25
- chloro  182  -18
- difluoromethyl  184  -21
- H  194  -19
- carboxymethyl  194  -27